Isomers by computed energy, kcal/mol (electronic energies, gas phase; best shapes found)

CP1ON=C(C#N)C1(Cl)Br  0
CP1ON(Br)C(C#N)=C1Cl  23 ± 1
C=[P+]1O[N-][C@H](C#N)[C@@]1(Cl)Br  67 ± 2
C=[P+]1O[N-][C@H](C#N)[C@]1(Cl)Br  67 ± 2